Computed activation energies (electronic energies, gas phase; closed-shell steps only; machine-learned potential, ±0.8 kcal/mol)

CN(/C=C/C([CH3:1])=[O:2])CC(F)(F)F → CN(/C=C/C(=[CH2:1])[OH:2])CC(F)(F)F ([1,3] hydrogen shift): broken C1-H3; formed O2-H3; activation energy 65.3 kcal/mol